[R]CC(C)OC(=O)CF: computed barriers for 5 substituents R (gas phase, electronic energies; products apart; lowest routes found; ±0.8 kcal/mol)

R = trimethylsilyl: CC(C[Si](C)(C)C)OC(=O)CF → C=CC[Si](C)(C)C.O=C(O)CF

R,barrier / kcal/mol,reaction energy / kcal/mol
trimethylsilyl,46.3,18.3
acetyl,50.5,19.9
phenyl,50.6,20.3
fluoromethyl,51.5,20.0
tert-butyl,52.0,18.3